Calculated relative energies of isomers, kJ/mol (electronic energies, gas phase; best shapes found; from a machine-learned potential)

C=C[C@H]1OCC[C@H](C(F)F)NC1=O  0
C=CC(OC/C=C\C(F)F)C(N)=O  51 ± 4
C=CC(OC/C=C\C(F)F)C(=N)O  104 ± 4

---

C=C=CC1([SiH3])CCNCN1  0
C#CCC/N=C(/[SiH3])CCN  56 ± 3
C=C=CC([SiH3])(CCN)N=C  61 ± 3
C=NC1([SiH3])[CH-]C(=C)[NH2+]CC1  143 ± 3

---

C=C(C)/C=C\CBC  0
C=CC(BC)C(=C)C  9 ± 2
C=C(C)[C@H]1B(C)[C@H]1C  48 ± 2

---

FC[C@H]1OC[C@H]2C[C@@H]1C(F)(F)C2  0
FCC1=CCC(C(F)F)CCO1  65 ± 4
FC[C@H]1CC[C@H](C(F)F)C=CO1  71 ± 4
C=CC(CF)OC/C=C\C(F)F  182 ± 4

---

Cc1oc(=S)oc1C  0
CC#CCSC(=O)O  55 ± 2
C=C=C(C)OC(=O)S  109 ± 2
C=C=C(C)OC(O)=S  133 ± 2

---

C[C@H]1C=CC[Si@@](C)(Cl)C1  0
C=C[C@@H]1[C@H](C)C[Si@]1(C)Cl  91 ± 3
C=C(C)/C=C\C[SiH](C)Cl  103 ± 3
C=[Si](Cl)C/C=C\C(C)C  216 ± 3

---

C1=C(C2CC2)OCCCC1  0
C=CCOC(C=C)C(=C)C  66 ± 2
C=CCOC(C=C)C1CC1  98 ± 2

---

C=C1CC(C)(Cl)C(C)=C1C  0
CC1=C(C)C(C)=C(CCl)C1  9 ± 3
C=C1[C@H]2[C@@](C)(Cl)[C@H](C)[C@@]12C  193 ± 3

---

NCC(S)C(=O)F  0
NC/C(S)=C(\O)F  69 ± 2
O[C@]1(F)NC[C@@H]1S  71 ± 2
NC[C@H]1S[C@]1(O)F  80 ± 2
O[C@]1(F)NC[C@H]1S  84 ± 2

---

SC1CC=COCC1  0
SC1C=COCCC1  2 ± 2
C=CCOCCC=S  88 ± 2
C=CCOC/C=C/S  93 ± 2